Calculated start, saddle point and product (gas phase, no zero-point energy; ±3 kJ/mol)

CC(C)C1(CCCl)ON1C → C=NC(O)(CCCl)C(C)C

Reactant (Å):
C 1.52 -0.33 -1.90
C 1.14 0.34 -0.59
C 0.98 1.85 -0.76
C -0.16 -0.23 -0.01
C -0.32 -0.04 1.48
C 0.37 -1.18 2.21
Cl 0.27 -0.95 3.98
O -0.58 -1.48 -0.51
N -1.25 -0.21 -0.93
C -2.61 -0.18 -0.40
H 0.72 -0.20 -2.63
H 2.43 0.14 -2.29
H 1.70 -1.39 -1.77
H 1.93 0.15 0.15
H 1.91 2.28 -1.12
H 0.72 2.35 0.17
H 0.20 2.05 -1.50
H -1.36 -0.01 1.78
H 0.14 0.91 1.78
H 1.43 -1.24 1.97
H -0.10 -2.13 1.98
H -2.71 -0.71 0.54
H -2.89 0.86 -0.28
H -3.26 -0.64 -1.14

Transition state (Å), 211 kJ/mol above it:
C 1.31 -0.58 -1.96
C 1.06 0.14 -0.64
C 1.14 1.65 -0.84
C -0.30 -0.26 -0.02
C -0.42 0.16 1.44
C 0.48 -0.69 2.32
Cl 0.22 -0.27 4.04
O -0.60 -1.60 -0.24
N -1.37 0.10 -0.97
C -2.60 -0.12 -0.43
H 0.56 -0.32 -2.69
H 2.29 -0.29 -2.35
H 1.30 -1.66 -1.82
H 1.82 -0.17 0.07
H 2.12 1.92 -1.24
H 1.00 2.21 0.09
H 0.38 1.98 -1.55
H -1.44 0.01 1.80
H -0.18 1.21 1.57
H 1.53 -0.54 2.12
H 0.24 -1.75 2.21
H -2.08 -1.24 -0.12
H -2.84 0.29 0.56
H -3.42 -0.16 -1.13

Product (Å), at -168 kJ/mol:
C 1.06 -0.57 -2.03
C 0.89 -0.08 -0.60
C 1.05 1.44 -0.54
C -0.44 -0.58 0.02
C -0.67 -0.08 1.45
C 0.43 -0.52 2.40
Cl 0.02 -0.02 4.07
O -0.40 -1.99 0.12
N -1.53 -0.27 -0.89
C -2.21 0.79 -0.76
H 0.33 -0.12 -2.69
H 2.06 -0.30 -2.39
H 0.96 -1.65 -2.10
H 1.67 -0.54 0.01
H 2.00 1.72 -0.99
H 1.05 1.81 0.49
H 0.26 1.94 -1.09
H -1.62 -0.49 1.79
H -0.74 1.01 1.48
H 1.38 -0.06 2.17
H 0.54 -1.60 2.40
H -0.81 -2.32 -0.69
H -2.06 1.53 0.03
H -3.01 0.98 -1.47

Changing bonds at start, saddle and product (Å; atoms numbered as listed): O8-N9 1.50, 2.00, 2.30; C10-H22 1.09, 1.28, 3.41; O8-H22 2.50, 1.52, 0.96